Calculated reaction energies (electronic energies, gas phase; products apart; closed-shell steps only; ±0.8 kcal/mol)

# C/C(C=S)=C\C[C@H](C)[C@@H](O)P
→ C[C@H]1C[C@@H]([C@H](C)C=S)P[C@@H]1O: ΔE = -14.7 kcal/mol
→ CCC/C=C(\C)C=S.O=CP: ΔE = 15.0 kcal/mol